Lowest calculated barriers found (gas phase, electronic energies; reactants and products apart)

reaction, barrier, reaction energy (kJ/mol)
CN/C(OC(C)=N)=C(/C)O>>CC#N.CNC(=O)C(C)O  157 ± 3  -65 ± 3
CN/C(OC(C)=N)=C(/C)O>>C.CC(=N)OC(=N)C(C)=O  284 ± 9  -9 ± 3
CN/C(OC(C)=N)=C(/C)O>>C=C=C(NC)OC(C)=N.O  374 ± 3  +147 ± 3
C#CC(N)=C=O.CNC(=N)O>>CNC(=O)N/C=C/C(N)=C=O  90 ± 3  -212 ± 3
C#CC(N)=C=O.CNC(=N)O>>C#CC(=N)C(=O)C(N)(O)NC  141 ± 3  -67 ± 3
C#CC(N)=C=O.CNC(=N)O>>C/N=C(/O)N/C=C/C(N)=C=O  181 ± 3  -135 ± 3
SC1CCN=N1>>[S-]C1CCN=[NH+]1  138 ± 2  +92 ± 2
SC1CCN=N1>>N#N.SC1CC1  162 ± 2  -117 ± 2
SC1CCN=N1>>C1=NN=CC1.S  213 ± 2  +53 ± 2
SC1CCN=N1>>C1CC2SN2N1  276 ± 2  +61 ± 2
SC1CCN=N1>>C=N/N=C\CS  388 ± 2  +57 ± 2